[1,3] hydrogen shift, calculated (electronic energies, gas phase; closed-shell steps only; machine-learned potential)

(barrier, reaction energy; kcal/mol)
- CP[C@]1(N)C(S)=N[SiH2][C@@H]1C → CP[C@]1(N)C(=S)N[SiH2][C@@H]1C: 27.0 ± 0.7, -15.1 ± 0.7
- C=C1C(=O)SC(O)=NP1C → C=C1C(=O)SC(=O)NP1C: 33.0 ± 0.7, -12.0 ± 0.7
- ONC1=C(O)N=C=C1 → [O-]C1=C(NO)C=C=[NH+]1: 33.6 ± 2.1, -34.5 ± 2.1
- CC(=O)CC#CP1NO1 → C/C(O)=C\C#CP1NO1: 59.9 ± 0.6, 3.4 ± 0.6
- CC(=O)CC#CP1NO1 → C=C(O)CC#CP1NO1: 71.0 ± 0.6, 11.2 ± 0.6
- CC1CN/C1=N\[SiH3] → CC1=C(N[SiH3])NC1: 83.0 ± 0.5, 14.9 ± 0.5